Computed reactant, transition state and product (gas phase, electronic energies; ±3 kJ/mol)

CS/C(N)=C1/CCSNC1C → C[SH+]/C([NH-])=C1/CCSNC1C ([1,3] hydrogen shift)

Start (Å)
C -0.612 1.498 2.248
S 0.090 2.489 0.907
C 0.996 1.238 0.041
N 2.345 1.582 -0.048
C 0.483 0.110 -0.492
C 1.409 -1.012 -0.923
C 0.771 -2.388 -0.665
S -0.253 -2.297 0.818
N -1.454 -1.207 0.260
C -0.966 -0.227 -0.746
C -1.999 0.877 -0.892
H -1.206 2.183 2.849
H -1.242 0.701 1.862
H 0.182 1.074 2.857
H 2.717 2.023 0.777
H 2.955 0.887 -0.446
H 1.680 -0.929 -1.981
H 2.332 -0.962 -0.343
H 0.159 -2.725 -1.502
H 1.531 -3.148 -0.486
H -2.209 -1.745 -0.151
H -0.939 -0.728 -1.726
H -1.668 1.615 -1.621
H -2.929 0.433 -1.251
H -2.205 1.383 0.043

Saddle point (Å), 241 kJ/mol above the start
C -0.332 1.395 2.326
S 0.164 2.376 0.899
C 1.082 1.120 -0.047
N 2.342 1.533 0.193
C 0.492 0.057 -0.650
C 1.376 -1.113 -1.017
C 0.685 -2.445 -0.669
S -0.325 -2.229 0.812
N -1.492 -1.122 0.207
C -0.971 -0.205 -0.856
C -1.930 0.969 -0.967
H -0.714 2.067 3.089
H -1.103 0.705 1.989
H 0.534 0.840 2.675
H 1.564 2.582 1.163
H 3.049 1.004 -0.308
H 1.645 -1.117 -2.080
H 2.305 -1.042 -0.448
H 0.048 -2.803 -1.478
H 1.411 -3.228 -0.450
H -2.267 -1.655 -0.173
H -1.031 -0.733 -1.817
H -1.589 1.679 -1.720
H -2.915 0.603 -1.261
H -2.059 1.491 -0.021

Product (Å), 229 kJ/mol from the start
C -0.336 1.316 2.298
S 0.172 2.333 0.902
C 1.189 1.122 -0.092
N 2.430 1.542 0.024
C 0.529 0.048 -0.621
C 1.379 -1.149 -0.982
C 0.649 -2.460 -0.635
S -0.349 -2.221 0.851
N -1.487 -1.078 0.253
C -0.939 -0.183 -0.819
C -1.887 1.001 -0.960
H -0.773 1.959 3.056
H -1.066 0.607 1.909
H 0.533 0.780 2.665
H 1.314 2.826 1.409
H 3.021 1.054 -0.644
H 1.653 -1.170 -2.044
H 2.308 -1.099 -0.411
H -0.004 -2.793 -1.442
H 1.349 -3.269 -0.425
H -2.279 -1.588 -0.123
H -1.009 -0.724 -1.772
H -1.521 1.704 -1.706
H -2.865 0.640 -1.279
H -2.047 1.528 -0.021

Changing bonds at start, saddle and product (Å; atoms numbered as listed): N4–H15 1.01, 1.63, 2.19; S2–H15 2.67, 1.44, 1.34